Loss of ethylene: 6 computed examples (gas phase, no zero-point energy; products apart; closed-shell steps only; ±0.6 kcal/mol)

barrier, reaction energy in kcal/mol
- CCOC1CN=CC=N1 → C=C.OC1CN=CC=N1: 71.7, +18.1
- CC#CN(CC)OC(=O)OC → C=C.CC=C=NOC(=O)OC: 49.7, +11.1
- C=NCC#CN(C)CC → C=C.C=NCC=C=NC: 49.8, +8.1
- CCCC(=O)C(C)(C)Cl → C=C.C=C(O)C(C)(C)Cl: 62.5, +36.9
- C=CNOC(=O)OCC → C=C.C=CNOC(=O)O: 52.0, +19.8
- C=CC(N)P(C)CS → C=C.CP(C=N)CS: 104.8, +23.2